Calculated reactions, lowest barriers found (gas phase, no zero-point energy; relative to separate molecules; products apart, ions in contact; closed-shell steps only)

# C=C1[C@@H](C)NC[C@@]1(CN)CCl
* C=CC(=C)C(CN)(CN)CCl, ΔE = +18.7 ± 0.8 kcal/mol; barrier 74.2 ± 0.8 kcal/mol
* C=NC(C)/C(C)=C(/CN)CCl, ΔE = +14.8 ± 0.8 kcal/mol; barrier 82.1 ± 0.8 kcal/mol
* C[C@]12C[C@H]1NC[C@@]2(CN)CCl, ΔE = +8.4 ± 0.8 kcal/mol; barrier 83.8 ± 2.1 kcal/mol
* C[C@H]1N2C[C@@](CN)(CCl)[C@]12C, ΔE = +27.1 ± 0.8 kcal/mol; barrier 91.4 ± 0.8 kcal/mol
# CC(=N)C(N)C=S
* CC(=N)C1(N)CS1, ΔE = -7.6 ± 0.5 kcal/mol; barrier 37.3 ± 0.5 kcal/mol
* C=C1N[C@@H](S)[C@@H]1N, ΔE = +11.0 ± 0.5 kcal/mol; barrier 49.4 ± 0.5 kcal/mol
* C=C1NSCC1N, ΔE = +0.7 ± 0.5 kcal/mol; barrier 59.0 ± 2.1 kcal/mol
* CC(=N)CNC=S, ΔE = -17.0 ± 0.5 kcal/mol; barrier 67.6 ± 0.5 kcal/mol
# COC(C)(O)Br.N/C=C/OCBr
* COC(C)=O.[Br-].[NH2+]=CCOCBr, ΔE = -17.2 ± 0.9 kcal/mol; barrier 6.7 ± 0.9 kcal/mol  (loss of bromide)
# C/C(O)=[O+]\CC1CCC1
* CC(=O)[OH+]CC1CCC1, ΔE = +18.9 ± 0.4 kcal/mol; barrier 49.5 ± 0.4 kcal/mol  ([1,3] hydrogen shift)
# CO[C@@H](F)[C@]1(Cl)O[C@@H]1C
* CO[C@@H](F)C(=O)[C@H](C)Cl, ΔE = -20.6 ± 0.6 kcal/mol; barrier 42.7 ± 0.6 kcal/mol
* CO/C(F)=C1\OC1C.Cl, ΔE = +34.4 ± 0.6 kcal/mol; barrier 60.9 ± 0.6 kcal/mol  (loss of hydrogen chloride)
* C=C[C@](O)(Cl)[C@H](F)OC, ΔE = -13.1 ± 0.6 kcal/mol; barrier 61.1 ± 0.6 kcal/mol
* C[CH-]/[O+]=C(\Cl)C(F)OC, ΔE = +42.9 ± 0.6 kcal/mol; barrier 72.9 ± 0.7 kcal/mol  (ring opening)
* CO/C(F)=C(/Cl)C(C)O, ΔE = -7.1 ± 0.6 kcal/mol; barrier 74.2 ± 0.6 kcal/mol
# C[C@@H](Br)[C@](C)(CBr)N(C)C
* Br.C=CC(C)(CBr)N(C)C, ΔE = +20.3 ± 0.7 kcal/mol; barrier 53.1 ± 0.7 kcal/mol  (loss of hydrogen bromide)
* C/C(=C\Br)C(C)Br.CNC, ΔE = +14.1 ± 0.7 kcal/mol; barrier 59.8 ± 0.7 kcal/mol  (loss of dimethylamine)
* C[C-](Br)C(C)(CBr)[NH+](C)C, ΔE = +65.0 ± 0.8 kcal/mol; barrier 67.8 ± 0.7 kcal/mol  ([1,3] hydrogen shift)
# CC(C)=C1CCCOC1=N
* CC1(C)NC2=C1CCCO2, ΔE = +22.5 ± 0.7 kcal/mol; barrier 51.2 ± 0.7 kcal/mol  (ring closure (ring of 4))
* CC(C)=C(C#N)CCCO, ΔE = -0.6 ± 0.7 kcal/mol; barrier 57.1 ± 0.7 kcal/mol
* C=CCC(C(N)=O)=C(C)C, ΔE = -3.8 ± 0.7 kcal/mol; barrier 65.7 ± 0.7 kcal/mol
* CC(C)C(=C=N)CCC=O, ΔE = +19.5 ± 0.7 kcal/mol; barrier 70.9 ± 0.7 kcal/mol
* CC(C)[C@@]12C[C@@H]1COC2=N, ΔE = +3.1 ± 0.7 kcal/mol; barrier 90.1 ± 2.1 kcal/mol
# CN(N)C1=CC1C=N
* CN(N)[C]/C=C/C=N, ΔE = -4.7 ± 0.6 kcal/mol; barrier 28.7 ± 0.6 kcal/mol  (ring opening)
* CN(N)C1=CC/1=C/N, ΔE = +8.2 ± 0.6 kcal/mol; barrier 73.0 ± 0.6 kcal/mol  ([1,3] hydrogen shift)
* C=NC1=CC1C=N.N, ΔE = -3.2 ± 0.6 kcal/mol; barrier 75.2 ± 0.6 kcal/mol  (loss of ammonia)
# C=CC(C)(C)N(C)SC
* C=NSC.CC=C(C)C, ΔE = +9.9 ± 0.6 kcal/mol; barrier 48.1 ± 0.7 kcal/mol
* C=C.C=S.CN=C(C)C, ΔE = +34.0 ± 0.7 kcal/mol; barrier 77.1 ± 0.6 kcal/mol
* CC1CSN(C)C1(C)C, ΔE = -18.5 ± 0.6 kcal/mol; barrier 87.9 ± 0.6 kcal/mol
# CO[C@@](C)(Br)[C@@H](C)CO
* Br.C=C(OC)C(C)CO, ΔE = +19.1 ± 0.7 kcal/mol; barrier 26.9 ± 0.6 kcal/mol  (loss of hydrogen bromide)
* Br.CO/C(C)=C(\C)CO, ΔE = +23.9 ± 0.7 kcal/mol; barrier 58.3 ± 0.7 kcal/mol  (loss of hydrogen bromide)
* CBr.CC(=O)C(C)CO, ΔE = +1.1 ± 0.6 kcal/mol; barrier 64.8 ± 0.7 kcal/mol  (loss of bromomethane)
* C=C(Br)C(C)CO.CO, ΔE = +22.2 ± 0.6 kcal/mol; barrier 77.3 ± 0.7 kcal/mol  (loss of methanol)
# C[SiH2][C@@H](C)[C@@H](C)ON
* C[C@H]1ON[Si@H](C)[C@H]1C.[H][H], ΔE = +3.2 ± 0.6 kcal/mol; barrier 49.0 ± 0.6 kcal/mol  (loss of hydrogen)
* C=CC(C)[SiH2]C.NO, ΔE = +18.4 ± 0.6 kcal/mol; barrier 62.6 ± 0.6 kcal/mol
# C/C=C/C(=N/C)SCC
* C/C=C/C(=S)NC.C=C, ΔE = +11.3 ± 0.6 kcal/mol; barrier 50.8 ± 0.6 kcal/mol  (loss of ethylene)
* CC=S.CCC=C=NC, ΔE = +33.7 ± 0.6 kcal/mol; barrier 51.6 ± 0.6 kcal/mol
* C=NC(=S)/C=C/C.CC, ΔE = +15.8 ± 0.6 kcal/mol; barrier 64.6 ± 0.6 kcal/mol  (loss of ethane)
* CC=C=C(NC)SCC, ΔE = +20.0 ± 0.6 kcal/mol; barrier 65.4 ± 0.6 kcal/mol  ([1,3] hydrogen shift)
* C/C=C/[C]N(C)SCC, ΔE = +44.3 ± 0.6 kcal/mol; barrier 66.3 ± 0.6 kcal/mol  ([1,2] shift of a group)
* C/C=C/C=N/C.CC=S, ΔE = +22.1 ± 0.6 kcal/mol; barrier 72.2 ± 0.6 kcal/mol
* C/N=C1/C[C@@H](C)[C@@H](C)S1, ΔE = -23.5 ± 0.6 kcal/mol; barrier 88.7 ± 0.7 kcal/mol